Lowest calculated barriers found (gas phase, no zero-point energy; relative to separate molecules; products in contact; closed-shell steps only)

From CCC[C@@H]1CCO[C@@H]1C=O
→ CCC[C@H](CC=O)[C@@H]1CO1: activation energy 73.5 ± 0.4 kcal/mol; ΔE 19.9 ± 0.4 kcal/mol
→ CCCC(C=C=O)CCO: activation energy 79.4 ± 0.4 kcal/mol; ΔE 9.1 ± 0.4 kcal/mol
→ CCC/C(=C/C=O)CCO: activation energy 89.3 ± 0.4 kcal/mol; ΔE 4.4 ± 0.4 kcal/mol
→ CCCC(CC)C(=O)C=O: activation energy 89.8 ± 2.0 kcal/mol; ΔE -3.3 ± 0.4 kcal/mol
→ CCCC(C=O)CCC=O: activation energy 94.0 ± 2.0 kcal/mol; ΔE -2.3 ± 0.4 kcal/mol
→ CCCCCCOC=C=O: activation energy 102.7 ± 2.1 kcal/mol; ΔE 28.8 ± 0.4 kcal/mol

From C/N=C(\O)CO.CC1=C(S)CO1
→ CNC(O)(CO)SC1=C(C)OC1: activation energy 25.2 ± 0.8 kcal/mol; ΔE -11.7 ± 0.8 kcal/mol
→ C/N=C(/CO)O[C@@]1(S)CO[C@@H]1C: activation energy 50.9 ± 0.9 kcal/mol; ΔE -10.1 ± 0.8 kcal/mol
→ C/N=C(\[O-])CO.CC1OCC1=[SH+]: activation energy 53.0 ± 0.8 kcal/mol; ΔE 43.3 ± 0.8 kcal/mol
→ C=C1OC[C@@]1(S)N(C)[C@@H](O)CO: activation energy 60.0 ± 0.9 kcal/mol; ΔE -6.4 ± 0.8 kcal/mol